[1,4] hydrogen shift: 6 computed examples (gas phase, electronic energies; closed-shell steps only; machine-learned potential)

(barrier, reaction energy; kJ/mol)
CS/N=C(\[O-])C(N)=[NH2+] → CS/N=C(\O)C(=N)N: 24 ± 2, -29 ± 2
CC(=O)NNC(=O)NP(C)C → C/C(O)=[NH+]/N=C(\[O-])NP(C)C: 92 ± 3, 64 ± 3
CC(O)NC=C=S → C/C(O)=[NH+]/C=C/[S-]: 132 ± 2, 8 ± 2
C=NC(=C)C(=N)ONCC → C#[N+][C-](C)C(=N)ONCC: 245 ± 3, 100 ± 3
C=C1N=C(OC#CC)SN1 → C=C1N=S=C(OC#CC)N1: 312 ± 3, 93 ± 3
S=CC1=NCCC=C1S → S=CC1=[NH+]CCC=C1[S-]: 340 ± 3, 31 ± 9